Substituent effects on [R]CC(O)OC (loss of water), computed (gas phase, electronic energies; products apart; closed-shell steps only; lowest routes found; ±0.4 kcal/mol)

R = isopropyl: COC(O)CC(C)C → CO/C=C/C(C)C.O

R,barrier relative to R = H / kcal/mol,reaction energy / kcal/mol
propargyl,+2.2,+19.5
methoxymethyl,-0.4,+18.7
carboxy,-2.6,+15.8
isopropyl,-0.6,+18.3
vinyl,+0.1,+14.7
formyl,-9.1,+12.8
H,0.0,+18.9
allyl,+2.0,+18.9
carbamoyl,-5.5,+19.8
aminomethyl,-0.1,+18.3
dihydroxyboryl,-6.6,+13.7
trimethylsilyl,+5.6,+15.3
methylthio,-0.9,+17.6
tert-butyl,-1.9,+18.9
ethyl,+0.2,+18.1
4-fluorophenyl,-1.5,+16.1
cyclobutyl,+0.1,+17.4
isopropenyl,+0.2,+15.2
trifluoromethyl,-2.3,+17.2
4-pyridyl,-1.2,+16.1
chloro,+3.2,+20.6
dimethylphosphino,-2.5,+15.4
difluoromethyl,+1.5,+20.0
silyl,-3.7,+14.9
methoxy,+4.4,+20.2
chloromethyl,-0.2,+18.4
oxiranyl,+3.1,+19.7
fluoromethyl,+1.3,+17.7
methylsulfinyl,+0.7,+20.5
2-thienyl,+0.5,+17.5
(R = H: 67.5 kcal/mol)